Isomers, calculated energies in eV (electronic energies, gas phase; best shapes found)

C=CCC=C=CC=O < C#CC(C=O)CC=C < C#C/C=C\OCC=C
0.00, 0.28 ± 0.01, 0.89 ± 0.01

---

CCC(C)(N=S)NO < CCC(C)(N[S-])[NH+]=O < CCC(C)(N=[SH+])N[O-] < CCC1(NO)C[NH+]1[S-] < CCC1(C)N(O)N1S
0.00, 0.10 ± 0.09, 0.31 ± 0.09, 0.39 ± 0.09, 0.49 ± 0.09